Isomers by computed energy, kcal/mol (electronic energies, gas phase; best shapes found)

CC1=C(C=O)OC1  0.0
C=C(C)OC=C=O  2.5 ± 0.3
CC12COC1=CO2  56.2 ± 0.3
CC12C=[O+][C-]1CO2  73.1 ± 0.3

CC(=O)C(C)(N)NS  0.0
CC(=O)C(C)(N)[NH2+][S-]  7.1 ± 0.6
C=C(O)C(C)(N)NS  11.2 ± 0.6
C=C(O)C(C)([NH3+])[N-]S  60.0 ± 0.6

CC1CSS1  0.0
CSC1CS1  5.2 ± 0.4
C=C(S)SC  5.7 ± 0.4
CSCC=S  5.8 ± 0.4
CS/C=C/S  6.4 ± 0.4
C/[S+]=C/C[S-]  46.0 ± 2.0

FCC1=CC[C@H](F)[C@@]12CS2  0.0
CSC1=C(CF)C=CC1F  5.7 ± 0.7
FCC1=C(CS)C(F)C=C1  5.9 ± 0.7
FCC1=C2CS[C@@H]1C[C@@H]2F  58.9 ± 2.1

CNC(=O)SCSC  0.0
CNC(=S)OCSC  12.3 ± 0.6
C/N=C(/O)SCSC  17.5 ± 0.6

COC=C=NC#CCPC  0.0
C#CN=C=C(CPC)OC  1.2 ± 0.7
C=C=N[C]/C(=C/PC)OC  7.4 ± 0.7
C#C[NH+]1[C-]=C(CPC)OC1  37.9 ± 0.7